Computed activation energies (gas phase, no zero-point energy; relative to separate molecules; closed-shell steps only; from a machine-learned potential)

Start: CC(=O)C[C@H](O)/C=C\C(=O)[C@H]1CO1
1. C[C@@]12C[C@H](O)[C@@H](C=C([C@H]3CO3)O1)O2; barrier 112 ± 2 kJ/mol
2. CC1=C[C@H](O)C=C[C@](O)([C@H]2CO2)O1; barrier 193 ± 2 kJ/mol
3. C=C(C)O[C@@H](/C=C/O)C(=O)[C@H]1CO1; barrier 203 ± 2 kJ/mol  ([3,3] sigmatropic shift)
4. CC(=O)CC(O)/C=C\C(=O)CC=O; barrier 243 ± 9 kJ/mol

Start: CO[C@H](C)C(O)(O)[C@H](C)O
1. CO[C@H](C)C(=O)[C@H](C)O.O; barrier 213 ± 2 kJ/mol  (loss of water)
2. C=CC(O)(O)C(C)O.CO; barrier 285 ± 2 kJ/mol  (loss of methanol)
3. CC(O)C(=O)O.CCOC; barrier 366 ± 2 kJ/mol
4. CCO.COC(C)C(=O)O; barrier 387 ± 2 kJ/mol  (loss of ethanol)

Start: O=C=C1SC12CC2
1. O=C1SC1=C1CC1; barrier 115 ± 9 kJ/mol  ([1,3] shift of a group)
2. O=C1CCC2=C1S2; barrier 241 ± 2 kJ/mol  ([1,3] shift of a group)

Start: C=CC(C)(C)C(C)(Cl)SCN
1. CC1(C)CCNCSC1(C)Cl; barrier 247 ± 3 kJ/mol
2. CC1(C)CC[C@H](N)S[C@]1(C)Cl; barrier 414 ± 4 kJ/mol
3. CC1(C)CCCC1(Cl)SCN; barrier 471 ± 3 kJ/mol

Start: CCc1occ(F)c1C
1. CC=C=C(C)/C(F)=C\O; barrier 340 ± 3 kJ/mol
2. CC1=C(F)COC12CC2; barrier 343 ± 3 kJ/mol

Start: CC1NC=NC(=C=O)O1
1. C/C=[NH+]/C=N\C([O-])=C=O; barrier 200 ± 3 kJ/mol  (ring opening)
2. C/C=[NH+]\C=N/C([O-])=C=O; barrier 201 ± 3 kJ/mol  (ring opening)
3. C/C=N/C=N\C(=O)C=O; barrier 217 ± 3 kJ/mol
4. C=CN/C=N\C(O)=C=O; barrier 222 ± 3 kJ/mol
5. CC1N=CN=C(C=O)O1; barrier 236 ± 3 kJ/mol  ([1,5] hydrogen shift)
6. C[C@H]1N=CN2C(=O)[C@H]2O1; barrier 242 ± 3 kJ/mol
7. CC=O.N=CN=C=C=O; barrier 246 ± 3 kJ/mol  (retro-[4+2] cycloaddition)
8. C=COC(=C=O)NC=N; barrier 284 ± 3 kJ/mol

Start: O=C(/C=C/C(O)CO)c1ccccc1
1. C=CC(=O)c1ccccc1.O=CCO; barrier 387 ± 2 kJ/mol

Start: O=C/C=C/C(O)[SiH3]
1. O/C=C\C=C/O[SiH3]; barrier 158 ± 2 kJ/mol  ([1,5] shift of a group)
2. O/C=C\C([SiH2-])C=[OH+]; barrier 187 ± 2 kJ/mol
3. O[C@H]([SiH3])[C@@H]1C=CO1; barrier 203 ± 2 kJ/mol  (ring closure (ring of 4))
4. O=CCCC(=O)[SiH3]; barrier 219 ± 2 kJ/mol
5. O/C=C\[C@H]1O[C@H]1[SiH3]; barrier 228 ± 2 kJ/mol
6. OC=C=CC(O)[SiH3]; barrier 305 ± 2 kJ/mol  ([1,3] hydrogen shift)

Start: O=CPC1C=CCNC1
1. C=O.P=C1C=CCNC1; barrier 269 ± 3 kJ/mol  (loss of formaldehyde)
2. C=NCC/C=C/PC=O; barrier 296 ± 3 kJ/mol
3. C=CCC(C=N)PC=O; barrier 353 ± 3 kJ/mol
4. C=NC/C=C\CPC=O; barrier 450 ± 3 kJ/mol
5. C=CC(CN=C)PC=O; barrier 477 ± 3 kJ/mol

Start: CO/C(=C(\C)N)P(C)O
1. CO/C(=P/C)C(C)=N.O; barrier 169 ± 3 kJ/mol  (loss of water)
2. C.CO/C(P=O)=C(\C)N; barrier 267 ± 3 kJ/mol  (loss of methane)
3. C.CO/C(=P/O)C(C)=N; barrier 271 ± 3 kJ/mol  (loss of methane)

Start: C[C@]1(CCO)C[C@H]1O
1. C/C(O)=C(\C)CCO; barrier 283 ± 1 kJ/mol
2. CC(C)(C=O)CCO; barrier 285 ± 1 kJ/mol
3. C=C[C@@]1(C)C[C@H]1O.O; barrier 301 ± 1 kJ/mol  (loss of water)
4. CC(CC=O)CCO; barrier 308 ± 1 kJ/mol
5. C=O.CC1(C)CC1O; barrier 387 ± 1 kJ/mol  (loss of formaldehyde)

Start: CCC#CN.C[C@@H](F)[C@H](C)O
1. CCC=C=N.C[C@@H](F)[C@H](C)O; barrier 149 ± 3 kJ/mol
2. CC/C=C(\N)O[C@@H](C)[C@@H](C)F; barrier 195 ± 3 kJ/mol  (addition)